Computed reactant, transition state and product (gas phase, electronic energies; ±0.7 kcal/mol)

CC1(F)CC=C1COC(=O)O → C=C/C(COC(=O)O)=C(\C)F (ring opening)

Start (Å)
C 0.21 -1.61 -1.22
C -0.69 -1.34 -0.04
F -0.27 -2.15 1.01
C -2.22 -1.40 -0.29
C -2.21 0.06 0.09
C -0.91 0.10 0.38
C 0.01 1.12 0.93
O 1.13 1.23 0.02
C 2.09 2.03 0.45
O 2.09 2.67 1.47
O 3.08 2.03 -0.46
H 0.15 -2.66 -1.50
H -0.10 -1.00 -2.07
H 1.24 -1.36 -0.98
H -2.54 -1.65 -1.30
H -2.72 -2.06 0.43
H -3.00 0.81 0.12
H 0.39 0.83 1.91
H -0.48 2.09 1.02
H 3.76 2.62 -0.11

Saddle point (Å), 34.2 kcal/mol above the start
C 0.02 -1.71 -1.58
C -0.33 -1.28 -0.19
F 0.48 -1.92 0.70
C -2.50 -1.26 -0.36
C -2.06 0.08 -0.24
C -0.76 0.03 0.20
C 0.03 1.00 0.99
O 1.27 1.22 0.30
C 2.10 2.04 0.93
O 1.90 2.59 1.98
O 3.22 2.17 0.20
H -0.13 -2.78 -1.70
H -0.57 -1.16 -2.30
H 1.08 -1.49 -1.74
H -3.21 -1.58 -1.12
H -2.44 -1.89 0.52
H -2.62 0.96 -0.53
H 0.25 0.62 1.99
H -0.50 1.94 1.09
H 3.79 2.77 0.70

Product (Å), -4.8 kcal/mol from the start
C -0.02 -2.71 -0.99
C 0.30 -1.62 -0.04
F 1.29 -1.99 0.81
C -2.42 -0.52 -1.08
C -1.28 0.12 -0.80
C -0.20 -0.38 0.06
C 0.36 0.59 1.06
O 0.89 1.70 0.31
C 1.33 2.70 1.06
O 1.30 2.75 2.26
O 1.80 3.66 0.26
H -0.52 -3.53 -0.48
H -0.65 -2.35 -1.80
H 0.91 -3.09 -1.41
H -3.16 -0.06 -1.72
H -2.63 -1.49 -0.67
H -1.12 1.12 -1.20
H 1.14 0.15 1.66
H -0.42 0.97 1.72
H 2.11 4.36 0.85

Bond lengths, start to saddle to product (Å; atoms in order): C2–C4 1.56, 2.18, 3.11


C=C(CPC)NCC → C=C.CPCC(C)=N (loss of ethylene)

Start (Å)
C -0.46 1.62 -1.29
C 0.13 0.56 -0.73
C 1.30 0.71 0.20
P 0.87 0.32 1.97
C 2.57 0.38 2.69
N -0.22 -0.76 -0.96
C -1.47 -1.10 -1.61
C -2.71 -0.84 -0.77
H -1.32 1.54 -1.94
H -0.06 2.61 -1.11
H 1.63 1.75 0.19
H 2.13 0.08 -0.13
H 0.81 -1.09 1.83
H 3.30 -0.15 2.08
H 2.55 -0.04 3.69
H 2.87 1.43 2.77
H 0.06 -1.40 -0.23
H -1.52 -0.54 -2.55
H -1.42 -2.15 -1.89
H -3.61 -1.07 -1.33
H -2.70 -1.46 0.13
H -2.75 0.20 -0.45

Saddle point (Å), 55.0 kcal/mol above the start
C -0.83 1.57 -1.10
C 0.24 0.66 -1.07
C 1.28 0.74 0.01
P 0.60 0.19 1.66
C 2.18 0.08 2.60
N 0.09 -0.43 -1.82
C -1.51 -1.44 -1.14
C -2.37 -0.56 -0.46
H -1.34 1.70 -2.04
H -0.78 2.45 -0.46
H 1.61 1.77 0.14
H 2.15 0.14 -0.25
H 0.48 -1.18 1.34
H 2.96 -0.47 2.06
H 2.00 -0.41 3.56
H 2.54 1.09 2.80
H 0.83 -1.10 -1.63
H -1.78 -1.78 -2.13
H -0.90 -2.13 -0.57
H -3.32 -0.32 -0.93
H -2.39 -0.60 0.62
H -1.74 0.65 -0.60

Product (Å), +14.7 kcal/mol from the start
C -0.67 1.70 -1.26
C 0.44 0.69 -1.26
C 1.38 0.73 -0.08
P 0.57 0.16 1.50
C 2.08 0.12 2.56
N 0.54 -0.12 -2.23
C -1.99 -1.79 -0.76
C -2.85 -1.16 0.03
H -1.30 1.55 -2.13
H -0.27 2.71 -1.27
H 1.70 1.75 0.11
H 2.27 0.13 -0.29
H 0.55 -1.22 1.18
H 2.91 -0.40 2.09
H 1.84 -0.36 3.51
H 2.38 1.15 2.78
H 1.35 -0.74 -2.09
H -2.03 -1.69 -1.84
H -1.21 -2.43 -0.36
H -3.62 -0.52 -0.37
H -2.79 -1.25 1.11
H -1.28 1.60 -0.35

Changing bonds at start, saddle and product (Å; atoms numbered as listed): N6–C7 1.45, 2.01, 3.37; C8–H22 1.09, 1.38, 3.19; C1–H22 2.82, 1.39, 1.09